Calculated reactions, lowest barriers found (gas phase, no zero-point energy; reactants and products apart; closed-shell steps only; from a machine-learned potential)

C=C(C)/C(O)=C(/C)NC
→ C/N=C(\C)C(O)=C(C)C: ΔE -11.0 ± 0.6 kcal/mol   barrier 25.6 ± 0.6 kcal/mol
→ C.C=C=C(O)/C(C)=N/C: ΔE 22.2 ± 0.6 kcal/mol   barrier 80.2 ± 0.7 kcal/mol

---

C=C(CSCC)NN
→ CCSC/C(C)=[NH+]/[NH-]: ΔE 11.9 ± 0.6 kcal/mol   barrier 42.4 ± 0.6 kcal/mol
→ C=C(C)NN.CC=S: ΔE 22.7 ± 0.6 kcal/mol   barrier 44.4 ± 0.6 kcal/mol
→ CCSC/C(C)=N\N: ΔE -9.2 ± 0.6 kcal/mol   barrier 57.2 ± 0.6 kcal/mol
→ C=C=NN.CCSC: ΔE 30.7 ± 0.6 kcal/mol   barrier 108.1 ± 0.6 kcal/mol

---

C[C@H](CCCl)N(O)[C@@H](C)S
→ CC([S-])[NH+](O)C(C)CCCl: ΔE 12.6 ± 0.7 kcal/mol   barrier 29.0 ± 0.7 kcal/mol
→ C=C[C@@H](C)N(O)[C@@H](C)S.Cl: ΔE 19.8 ± 0.7 kcal/mol   barrier 59.7 ± 0.7 kcal/mol
→ C/C(S)=N/C(C)CCCl.O: ΔE -29.0 ± 0.7 kcal/mol   barrier 66.1 ± 0.7 kcal/mol
→ C.CC(CCCl)N(O)C=S: ΔE 2.2 ± 0.7 kcal/mol   barrier 90.5 ± 2.1 kcal/mol
→ C/C=N\C(C)S.OCCCl: ΔE -9.8 ± 0.7 kcal/mol   barrier 100.5 ± 0.7 kcal/mol
→ CC(CCCl)N=O.CCS: ΔE 24.0 ± 0.7 kcal/mol   barrier 101.4 ± 0.7 kcal/mol

---

C=N/C(S)=C\C.ClOC1CO1
→ C=N[C@@](S)(Cl)[C@H](C)O[C@@H]1CO1: ΔE -53.2 ± 0.8 kcal/mol   barrier 28.2 ± 2.1 kcal/mol
→ CC/C(S)=N\C[C@@H]1O[C@H]1OCl: ΔE -29.0 ± 0.8 kcal/mol   barrier 53.6 ± 0.8 kcal/mol
→ C=NC(=[SH+])[C@@H](C)[C@H](C[O-])OCl: ΔE 26.8 ± 2.1 kcal/mol   barrier 60.8 ± 2.1 kcal/mol

---

C=NC(=S)/C(F)=C(\N)CN
→ C=[NH+]/C([S-])=C(/F)C(=N)CN: ΔE 14.4 ± 0.7 kcal/mol   barrier 18.3 ± 0.7 kcal/mol

---

CC1C=C[SiH2]CS1
→ C[C@@H]1C=C[Si@@H](C)S1: ΔE -28.6 ± 0.5 kcal/mol   barrier 66.7 ± 0.5 kcal/mol
→ C/C=C\C[SiH2]C=S: ΔE 21.6 ± 0.5 kcal/mol   barrier 67.7 ± 0.5 kcal/mol
→ C#CC(C)SC[SiH3]: ΔE 40.8 ± 0.5 kcal/mol   barrier 95.5 ± 0.5 kcal/mol
→ CCC1=C[SiH2]CS1: ΔE -5.5 ± 0.5 kcal/mol   barrier 101.1 ± 0.5 kcal/mol

---

C=CC(=C)N1CCCC1
→ C1=C(N2CCCC2)CC1: ΔE 5.9 ± 0.6 kcal/mol   barrier 42.2 ± 0.7 kcal/mol
→ C=[C-]C(=C)[NH+]1CCCC1: ΔE 65.9 ± 0.6 kcal/mol   barrier 71.9 ± 0.6 kcal/mol
→ C=CC(=C)[NH+]1C[CH-]CC1: ΔE 76.7 ± 0.6 kcal/mol   barrier 79.0 ± 0.6 kcal/mol
→ C=C1CCC2CCN1C2: ΔE -12.1 ± 0.6 kcal/mol   barrier 109.2 ± 0.6 kcal/mol

---

C=C(S)OC(=O)C(N)S
→ C=C(S)OC(=O)C([NH3+])[S-]: ΔE 20.5 ± 0.7 kcal/mol   barrier 34.0 ± 0.6 kcal/mol
→ CC(=O)S.[NH2+]=CC(=O)[S-]: ΔE 12.3 ± 0.6 kcal/mol   barrier 43.6 ± 0.6 kcal/mol
→ C=C(S)OC(=O)C=N.S: ΔE 19.5 ± 0.6 kcal/mol   barrier 45.2 ± 0.6 kcal/mol
→ C=C=S.NC(S)C(=O)O: ΔE 10.6 ± 0.6 kcal/mol   barrier 47.8 ± 0.6 kcal/mol
→ CC(=S)OC(=O)C(N)S: ΔE -7.7 ± 0.6 kcal/mol   barrier 53.4 ± 0.6 kcal/mol
→ C[C@@]1(S)N[C@@H](S)C(=O)O1: ΔE -17.9 ± 0.6 kcal/mol   barrier 60.2 ± 0.7 kcal/mol

---

CBC(C)(C)C.O=NCO.O=S=S
→ CB(OSSN(O)CO)C(C)(C)C: ΔE -74.4 ± 0.9 kcal/mol   barrier 13.8 ± 2.4 kcal/mol

---

FC1=CCN=N1.NPC#CCO
→ NPC1=C(CO)C2CN1N=C2F: ΔE -28.6 ± 0.8 kcal/mol   barrier 16.9 ± 0.8 kcal/mol
→ NPC1=C(CO)N2CC1C(F)=N2: ΔE -29.0 ± 0.8 kcal/mol   barrier 19.9 ± 0.8 kcal/mol

---

N=C1C=[O+][C-]=N1
→ [C-]#[N+]C(=N)C=O: ΔE -54.0 ± 2.0 kcal/mol   barrier 2.0 ± 2.0 kcal/mol
→ N#COC=C=N: ΔE -33.9 ± 2.0 kcal/mol   barrier 8.5 ± 2.1 kcal/mol

---

CC#C[C@@H](C)[C@](C)(O)[SiH3]
→ CC(=O)[SiH3].CC=C=CC: ΔE 17.1 ± 0.7 kcal/mol   barrier 45.6 ± 0.6 kcal/mol
→ CC#C[C@@H](C)[C@H](C)[SiH2]O: ΔE -42.4 ± 0.6 kcal/mol   barrier 52.2 ± 0.6 kcal/mol
→ CC#C/C(C)=C(/C)[SiH3].O: ΔE 6.7 ± 0.6 kcal/mol   barrier 65.6 ± 0.6 kcal/mol
→ C=C([SiH3])C(C)C#CC.O: ΔE 11.7 ± 0.6 kcal/mol   barrier 66.0 ± 0.6 kcal/mol
→ C/C=C1/O[C@](C)([SiH3])[C@@H]1C: ΔE -6.4 ± 0.6 kcal/mol   barrier 76.9 ± 0.7 kcal/mol
→ CC1=C[C@@H](C)[C@@](C)([SiH3])O1: ΔE -25.7 ± 0.6 kcal/mol   barrier 79.1 ± 0.6 kcal/mol
→ CC#CCC.CC(=O)[SiH3]: ΔE 15.1 ± 0.6 kcal/mol   barrier 87.9 ± 0.6 kcal/mol